Easiest reactions found, calculated (gas phase, no zero-point energy; products apart; closed-shell steps only; machine-learned potential)

{
 "reactant": "C=C=C=CSC=C",
 "reactions_kcal_mol": [
  {
   "product": "C#CC(=C)CC=S",
   "barrier": 21,
   "reaction_energy": -10,
   "error": 1,
   "type": "[3,3] sigmatropic shift"
  },
  {
   "product": "C#CC=C.C=C=S",
   "barrier": 46,
   "reaction_energy": 15,
   "error": 1
  },
  {
   "product": "C#C.C=C=CC=S",
   "barrier": 61,
   "reaction_energy": 25,
   "error": 1,
   "type": "loss of acetylene"
  },
  {
   "product": "C=C1SC1C#CC",
   "barrier": 75,
   "reaction_energy": -7,
   "error": 1
  }
 ]
}

* * *

{
 "reactant": "F[C@H]1C=C[C@@H](F)S1",
 "reactions_kcal_mol": [
  {
   "product": "F[C@H]1[C@H]2S[C@@H](F)[C@@H]12",
   "barrier": 63,
   "reaction_energy": 30,
   "error": 1
  },
  {
   "product": "F/C=C/C=C(/F)S",
   "barrier": 63,
   "reaction_energy": 17,
   "error": 1
  },
  {
   "product": "F/C=C/[C@H]1S[C@@H]1F",
   "barrier": 64,
   "reaction_energy": 18,
   "error": 2,
   "type": "[1,3] shift of a group"
  },
  {
   "product": "F/C=C/CC(F)=S",
   "barrier": 64,
   "reaction_energy": 12,
   "error": 1
  },
  {
   "product": "F[C@H]1C=CS[C@H]1F",
   "barrier": 65,
   "reaction_energy": 2,
   "error": 1,
   "type": "[1,3] shift of a group"
  }
 ]
}